Lowest calculated barriers found (electronic energies, gas phase; reactants and products apart; closed-shell steps only; from a machine-learned potential)

**CN/C(C)=C(/C)OCO**

| product | barrier (kJ/mol) | reaction energy (kJ/mol) |
|---|---|---|
| C=O.CNC(C)C(C)=O | 158 ± 3 | +21 ± 3 |
| C=O.CN/C(C)=C(/C)O | 192 ± 3 | +50 ± 3 |
| C=[O+][C-](C)/C(C)=N/C.O | 244 ± 3 | +199 ± 3 |
| C/N=C(\C)C(C)(O)CO | 275 ± 3 | -66 ± 3 |
| C=C=C(C)NC.OCO | 328 ± 3 | +118 ± 3 |

**C=NC1=C(Br)C1.COCC(=O)F**

| product | barrier (kJ/mol) | reaction energy (kJ/mol) |
|---|---|---|
| COC[C@@]1(F)OCN=C2C[C@]21Br | 139 ± 4 | -71 ± 4 |

**CNC(=C=C(C)C)CCOC**

| product | barrier (kJ/mol) | reaction energy (kJ/mol) |
|---|---|---|
| C/N=C(/C=C(C)C)CCOC | 221 ± 3 | -54 ± 3 |
| C=C(NC)C(C)=C(C)C.C=O | 334 ± 3 | -11 ± 3 |
| C.CNC(=C=C(C)C)CC=O | 391 ± 9 | -3 ± 3 |

**C=C1B(OC)C1C**

| product | barrier (kJ/mol) | reaction energy (kJ/mol) |
|---|---|---|
| C=CC(=C)BOC | 131 ± 2 | -112 ± 2 |
| C=CC(C)=BOC | 254 ± 2 | -16 ± 2 |
| C=C(CC)B1CO1 | 286 ± 2 | -78 ± 2 |

**C[C@@H]1NCO[C@@]1(C)O**

| product | barrier (kJ/mol) | reaction energy (kJ/mol) |
|---|---|---|
| CC(=O)C(C)NCO | 176 ± 2 | +18 ± 2 |
| C=NC(C)C(C)=O.O | 198 ± 2 | +73 ± 2 |
| C=CC(C)(O)OCN | 306 ± 2 | +80 ± 2 |
| C.CC1NCOC1=O | 362 ± 3 | +1 ± 2 |

**C/C=C(\C)C[C@@]1(O)C[C@@H]1C**

| product | barrier (kJ/mol) | reaction energy (kJ/mol) |
|---|---|---|
| C/C=C(\C)CC(=O)C(C)C | 291 ± 2 | -87 ± 2 |
| C/C=C(\C)CC(=O)CCC | 297 ± 2 | -83 ± 2 |
| CC1CC1=O.CC=C(C)C | 398 ± 2 | +116 ± 2 |

**OCC1(O)CCC(S)=CC1=S**

| product | barrier (kJ/mol) | reaction energy (kJ/mol) |
|---|---|---|
| OCC1(O)CCC(=S)C=C1S | 198 ± 3 | +17 ± 3 |
| OCC1(O)CC=C(S)C=C1S | 288 ± 3 | +44 ± 3 |
| O.O/C=C1\CCC(S)=CC1=S | 321 ± 3 | +50 ± 3 |
| O=C(CO)CC/C(S)=C\C=S | 385 ± 3 | +74 ± 3 |
| CC/C(S)=C\C(=S)C(=O)CO | 398 ± 3 | +77 ± 3 |
| CO.O=C1CCC(S)=CC1=S | 428 ± 3 | +104 ± 3 |

**CCCC(=O)O/C(C)=C\N**

| product | barrier (kJ/mol) | reaction energy (kJ/mol) |
|---|---|---|
| CC(=O)C=N.CCCC=O | 245 ± 3 | +106 ± 3 |
| C=C([O-])C=[NH2+].CCCC=O | 297 ± 9 | +207 ± 3 |
| C=C=CN.CCCC(=O)O | 329 ± 3 | +130 ± 3 |